Easiest reactions found, calculated (gas phase, no zero-point energy; reactants and products apart; closed-shell steps only; from a machine-learned potential)

**CN1CC(CS)C1**
  C=CCS.C=NC   Ea = 61.8 ± 2.1 kcal/mol; ΔE 14.3 ± 0.5 kcal/mol
  C[NH+]1C[C-](CS)C1   Ea = 76.2 ± 0.5 kcal/mol; ΔE 63.3 ± 0.5 kcal/mol
  C=C1CN(C)C1.S   Ea = 76.9 ± 2.1 kcal/mol; ΔE 23.4 ± 0.5 kcal/mol

* * *

**CC(O)(O)C(C)(C)C=O**
  CC(=O)C(C)(C)C=O.O   Ea = 43.5 ± 0.4 kcal/mol; ΔE 9.8 ± 0.4 kcal/mol
  CC1(C)[C@H](O)O[C@@]1(C)O   Ea = 52.9 ± 0.4 kcal/mol; ΔE 10.2 ± 0.4 kcal/mol
  C=C(O)O.CC(C)=CO   Ea = 58.5 ± 0.4 kcal/mol; ΔE 34.2 ± 0.4 kcal/mol
  C=C(O)C(C)(C)C=O.O   Ea = 67.3 ± 0.4 kcal/mol; ΔE 20.8 ± 0.4 kcal/mol
  C.CC(C)(C=O)C(=O)O   Ea = 81.1 ± 0.4 kcal/mol; ΔE -0.6 ± 0.4 kcal/mol

* * *

**C(=C\C1CCC1)/OCc1ccncc1**
  C=C1C=CN=C[C@H]1[C@@H](C=O)C1CCC1   Ea = 41.2 ± 1.0 kcal/mol; ΔE 12.5 ± 1.0 kcal/mol
  C1=N[C@H]2C=C3CO[C@H]2[C@H](C2CCC2)[C@H]13   Ea = 77.5 ± 1.0 kcal/mol; ΔE 65.8 ± 1.0 kcal/mol

* * *

**CCC/C(F)=C/P(C)C**
  C=C.C=C(F)CP(C)C   Ea = 61.6 ± 0.6 kcal/mol; ΔE 26.8 ± 0.6 kcal/mol
  C=C(F)CCC.C=PC   Ea = 79.5 ± 2.1 kcal/mol; ΔE 31.0 ± 0.6 kcal/mol
  C.CC/C=C(F)/C=P/C   Ea = 90.1 ± 0.6 kcal/mol; ΔE 22.4 ± 0.6 kcal/mol
  CCC/C=C(\F)P(C)C   Ea = 91.0 ± 0.7 kcal/mol; ΔE 1.8 ± 0.6 kcal/mol
  C.CC/C=C(F)/C=P\C   Ea = 91.5 ± 0.6 kcal/mol; ΔE 23.0 ± 0.6 kcal/mol
  CCC/C(F)=C/CPC   Ea = 123.9 ± 2.1 kcal/mol; ΔE 5.0 ± 0.6 kcal/mol

* * *

**CO/C=C/S(C)=O**
  CO/C=[C-]/[S+](C)O   Ea = 49.4 ± 0.5 kcal/mol; ΔE 36.5 ± 0.5 kcal/mol
  [CH2-][S+](O)/C=C/OC   Ea = 49.7 ± 0.5 kcal/mol; ΔE 30.9 ± 0.5 kcal/mol
  C[S+](O)[CH-]C1CO1   Ea = 69.2 ± 0.5 kcal/mol; ΔE 30.4 ± 0.5 kcal/mol
  COCC1CS1=O   Ea = 81.3 ± 0.5 kcal/mol; ΔE 2.8 ± 0.5 kcal/mol

* * *

**C#C/N=C/S.C=CCP**
  C#CN(C=S)C(C)CP   Ea = 23.2 ± 0.6 kcal/mol; ΔE -29.1 ± 0.6 kcal/mol
  PC[C@H]1CC=C=N[C@H]1S   Ea = 23.5 ± 0.6 kcal/mol; ΔE -20.2 ± 0.6 kcal/mol
  C#CN(C=S)CCCP   Ea = 26.9 ± 0.6 kcal/mol; ΔE -28.3 ± 0.6 kcal/mol
  C=C(C/C=C/P)/N=C/S   Ea = 32.3 ± 0.6 kcal/mol; ΔE -43.6 ± 0.6 kcal/mol
  C=C=NC(S)PCC=C   Ea = 32.4 ± 2.1 kcal/mol; ΔE -33.4 ± 0.6 kcal/mol
  C=CCPC(=C)/N=C/S   Ea = 33.7 ± 2.1 kcal/mol; ΔE -44.3 ± 0.6 kcal/mol
  C#CNC(S)C/C=C/P   Ea = 34.3 ± 0.6 kcal/mol; ΔE -16.5 ± 0.6 kcal/mol
  C#C/N=C/SC(C)CP   Ea = 38.4 ± 0.6 kcal/mol; ΔE -26.4 ± 0.6 kcal/mol
  C=CCPC=C=NCS   Ea = 44.4 ± 0.7 kcal/mol; ΔE -34.3 ± 0.6 kcal/mol

* * *

**C1=C2CCP2C1.C=C1N[SiH2]1**
  C1CC2(CC3=N[SiH2]3)CCP12   Ea = 8.7 ± 0.7 kcal/mol; ΔE -59.5 ± 0.7 kcal/mol

* * *

**NCON=S**
  C=N.O=NS   Ea = 26.4 ± 0.4 kcal/mol; ΔE 18.4 ± 0.3 kcal/mol
  NCSN=O   Ea = 29.3 ± 0.5 kcal/mol; ΔE -7.2 ± 0.4 kcal/mol

* * *

**CCC(N)(O)C(C)(C)C(N)=S**
  CCC(N)(O)C(C)(C)C(=N)S   Ea = 39.9 ± 0.8 kcal/mol; ΔE 14.2 ± 0.8 kcal/mol
  CCC(=N)C(C)(C)C(N)=S.O   Ea = 58.6 ± 0.8 kcal/mol; ΔE 10.8 ± 0.8 kcal/mol
  C/C=C(\N)C(C)(C)C(N)=S.O   Ea = 63.8 ± 0.8 kcal/mol; ΔE 14.2 ± 0.8 kcal/mol

* * *

**CS(=O)/C=C/OCN**
  [CH2-][S+](O)/C=C/OCN   Ea = 55.4 ± 0.6 kcal/mol; ΔE 29.5 ± 0.6 kcal/mol
  C[S+](O)/[C-]=C/OCN   Ea = 58.0 ± 0.6 kcal/mol; ΔE 36.7 ± 0.6 kcal/mol
  C[S+](O)[CH-]C1OC1N   Ea = 73.7 ± 0.6 kcal/mol; ΔE 28.6 ± 0.6 kcal/mol

* * *

**CC(=O)CCO/C=C/CN**
  C=CC(C)=O.NCCC=O   Ea = 49.0 ± 0.7 kcal/mol; ΔE 6.1 ± 0.7 kcal/mol

* * *

**CS(=O)(=O)CC(=O)OP(=O)(O)O.O=[O+][O-]**
  CS(=O)(=O)CC1(OP(=O)(O)O)OOOO1   Ea = 32.5 ± 1.1 kcal/mol; ΔE 16.1 ± 1.1 kcal/mol
  CS(=O)(=O)CC(=O)OP1(O)(O)OOOO1   Ea = 38.2 ± 1.1 kcal/mol; ΔE 19.9 ± 1.1 kcal/mol